Calculated reaction path (electronic energies, gas phase; ±6 kJ/mol)

CCC(=O)C(=O)[C@H](N)[C@@H](C)S → CC=S.CCC(=O)/C(O)=C/N

Reactant (Å):
C -3.10 1.63 -1.00
C -2.39 0.44 -0.37
C -0.95 0.34 -0.78
O -0.39 1.14 -1.49
C -0.18 -0.88 -0.24
O -0.78 -1.74 0.37
C 1.31 -0.94 -0.48
N 1.65 -2.31 -0.82
C 2.07 -0.35 0.74
C 1.68 1.10 1.04
S 1.98 -1.39 2.23
H -4.14 1.67 -0.66
H -2.61 2.56 -0.72
H -3.09 1.56 -2.08
H -2.42 0.48 0.72
H -2.88 -0.51 -0.62
H 1.54 -0.30 -1.32
H 2.64 -2.38 -1.00
H 1.44 -2.91 -0.03
H 3.13 -0.39 0.49
H 1.76 1.71 0.14
H 0.66 1.16 1.41
H 2.34 1.51 1.81
H 0.66 -1.28 2.43

Transition state (Å), 138 kJ/mol above it:
C -2.79 1.76 -0.49
C -2.13 0.45 -0.11
C -0.84 0.22 -0.84
O -0.42 0.96 -1.71
C -0.07 -1.01 -0.45
O -0.59 -1.86 0.37
C 1.25 -1.16 -0.90
N 1.86 -2.39 -0.88
C 1.77 -0.21 0.86
C 1.36 1.24 0.91
S 1.40 -1.26 2.17
H -3.73 1.89 0.05
H -2.15 2.60 -0.26
H -3.00 1.79 -1.56
H -1.93 0.39 0.96
H -2.78 -0.41 -0.31
H 1.62 -0.43 -1.61
H 2.86 -2.38 -0.97
H 1.54 -2.99 -0.13
H 2.78 -0.34 0.47
H 1.42 1.72 -0.06
H 0.35 1.35 1.31
H 2.04 1.76 1.59
H 0.10 -1.79 1.34

Product (Å), at 70 kJ/mol:
C -2.67 1.74 -0.59
C -2.03 0.42 -0.22
C -0.71 0.19 -0.93
O -0.23 1.04 -1.67
C -0.02 -1.07 -0.66
O -0.59 -1.99 0.22
C 1.11 -1.41 -1.31
N 1.75 -2.59 -1.12
C 1.97 0.10 1.52
C 1.31 1.43 1.41
S 1.53 -1.10 2.51
H -3.61 1.87 -0.04
H -2.01 2.57 -0.35
H -2.88 1.78 -1.65
H -1.84 0.35 0.85
H -2.68 -0.43 -0.45
H 1.50 -0.73 -2.05
H 2.67 -2.72 -1.50
H 1.46 -3.16 -0.35
H 2.85 -0.03 0.90
H 1.11 1.67 0.36
H 0.39 1.47 1.99
H 2.00 2.19 1.78
H -0.45 -1.68 1.12

Changing bonds at start, saddle and product (Å; atoms numbered as listed): C7-C9 1.55, 2.06, 3.32; S11-H24 1.34, 1.62, 2.48; O6-H24 2.56, 1.19, 0.97


C/C(F)=C(C)/N=C\N=O → CC1=NC=NOC1(C)F (ring closure (ring of 6))

Reactant (Å):
C 0.98 -1.25 1.53
C 0.80 -0.11 0.61
F 1.45 1.00 1.04
C 0.11 -0.02 -0.53
C -0.67 -1.12 -1.16
N 0.20 1.15 -1.34
C -0.22 2.27 -0.96
N -0.82 2.58 0.35
O -1.72 1.82 0.64
H 2.03 -1.50 1.62
H 0.61 -0.99 2.52
H 0.44 -2.13 1.19
H -0.58 -2.05 -0.61
H -0.32 -1.28 -2.18
H -1.72 -0.85 -1.22
H -0.08 3.16 -1.56

Transition state (Å), 71 kJ/mol above it:
C 0.70 -1.07 1.64
C 0.86 -0.05 0.58
F 1.69 0.93 0.88
C 0.20 0.06 -0.67
C -0.61 -1.05 -1.25
N 0.39 1.20 -1.36
C -0.27 2.24 -0.93
N -0.86 2.16 0.28
O -1.02 0.94 0.69
H 1.58 -1.72 1.66
H 0.62 -0.57 2.60
H -0.19 -1.67 1.48
H -0.80 -1.84 -0.54
H -0.07 -1.46 -2.11
H -1.56 -0.64 -1.61
H -0.18 3.22 -1.38

Product (Å), at -179 kJ/mol:
C -0.06 -0.97 1.60
C 0.25 0.23 0.75
F 1.59 0.58 0.96
C 0.08 0.09 -0.75
C 0.12 -1.24 -1.43
N -0.09 1.15 -1.45
C -0.21 2.33 -0.74
N -0.50 2.47 0.50
O -0.55 1.26 1.22
H 0.68 -1.75 1.43
H -0.02 -0.66 2.64
H -1.05 -1.35 1.38
H 0.26 -2.07 -0.74
H 0.95 -1.25 -2.14
H -0.80 -1.39 -1.99
H -0.15 3.25 -1.30

Changing bonds at start, saddle and product (Å; atoms numbered as listed): C2-O9 3.17, 2.12, 1.39